Calculated reactions, lowest barriers found (gas phase, no zero-point energy; reactants and products apart; closed-shell steps only)

Reactions of CN1CC(=C=O)C1

| product | barrier (kJ/mol) | reaction energy (kJ/mol) |
|---|---|---|
| C=[N+](C)CC#C[O-] | 184 ± 2 | 114 ± 2 |
| C=C1CN(C)C1=O | 197 ± 9 | -128 ± 2 |
| C=[N+]1CC(=C[O-])C1 | 215 ± 2 | 157 ± 2 |
| CN1C=C(C=O)C1 | 296 ± 2 | -31 ± 2 |


Reactions of C1OCC2=C1N2.FC#CC1OO1

| product | barrier (kJ/mol) | reaction energy (kJ/mol) |
|---|---|---|
| [O-][C@@H](C#CF)O[C@@]12COCC1=[NH+]2 | 12 ± 4 | -222 ± 9 |
| FC(=C=C1OO1)[C@@]12COC[C@@H]1N2 | 16 ± 4 | -429 ± 4 |


Reactions of C#C[C@@H](C)[C@H](C=O)CC

| product | barrier (kJ/mol) | reaction energy (kJ/mol) |
|---|---|---|
| C#C/C(C)=C\CC.C=O | 291 ± 2 | 107 ± 2 |
| C=C=CC.CCC=C=O | 307 ± 2 | 93 ± 2 |
| CCC1=COC=CC1C | 343 ± 2 | -94 ± 2 |
| CC[C@@H]1C(C)=C=C[C@H]1O | 350 ± 8 | 160 ± 8 |


Reactions of C=C1C(N)=CC(S)N1C

| product | barrier (kJ/mol) | reaction energy (kJ/mol) |
|---|---|---|
| C=C1C(N)=CC([S-])[NH+]1C | 134 ± 3 | 102 ± 3 |
| Cn1ccc(N)c1CS | 161 ± 3 | -45 ± 3 |
| C=C1N(C)[C@@H]2C[C@@]1(N)S2 | 172 ± 3 | 56 ± 3 |
| C=C1C(=[NH2+])CC([S-])N1C | 174 ± 3 | 153 ± 3 |
| CC1=[N+](C)C([S-])C=C1N | 187 ± 3 | 44 ± 3 |
| CC1=[N+](C)C(S)C=C1[NH-] | 208 ± 3 | 110 ± 3 |
| Cc1c(N)cc(S)n1C | 293 ± 3 | -55 ± 3 |